Computed reactions, easiest found (gas phase, no zero-point energy; reactants and products apart)

reactant: CC[C@](C=O)(OC)N1C[C@@H]1N
product: CCC(C=O)(NCC=N)OC
barrier: 159 ± 3 kJ/mol
reaction energy: -55 ± 3 kJ/mol

reactant: CC[C@](C=O)(OC)N1C[C@@H]1N
product: CCC(C=O)(/N=C(\C)N)OC
barrier: 259 ± 9 kJ/mol
reaction energy: -110 ± 3 kJ/mol

reactant: CC[C@](C=O)(OC)N1C[C@@H]1N
product: C=O.CC[C@H](C=O)N1C[C@@H]1N
barrier: 341 ± 3 kJ/mol
reaction energy: 55 ± 3 kJ/mol

reactant: CC[C@](C=O)(OC)N1C[C@@H]1N
product: CCC(C=O)(OC)N(C)C=N
barrier: 392 ± 3 kJ/mol
reaction energy: -63 ± 3 kJ/mol

---

reactant: CCC#C[C@]12CN[C@@]1(C)C2
product: C=C1CC(=C=CCC)CN1
barrier: 135 ± 3 kJ/mol
reaction energy: -114 ± 3 kJ/mol

reactant: CCC#C[C@]12CN[C@@]1(C)C2
product: C=C1CC(C#CCC)CN1
barrier: 232 ± 9 kJ/mol
reaction energy: -123 ± 3 kJ/mol

reactant: CCC#C[C@]12CN[C@@]1(C)C2
product: CC=C=C=C1CNC1(C)C
barrier: 325 ± 3 kJ/mol
reaction energy: -3 ± 3 kJ/mol

---

reactant: C[C@]1(Br)CC=C[C@@H]1O
product: Br.C=C1CC=CC1O
barrier: 210 ± 2 kJ/mol
reaction energy: 94 ± 2 kJ/mol

reactant: C[C@]1(Br)CC=C[C@@H]1O
product: Br.CC1=C(O)C=CC1
barrier: 218 ± 2 kJ/mol
reaction energy: 56 ± 2 kJ/mol

reactant: C[C@]1(Br)CC=C[C@@H]1O
product: CC1(Br)C=CC=C1.O
barrier: 277 ± 2 kJ/mol
reaction energy: 45 ± 2 kJ/mol

reactant: C[C@]1(Br)CC=C[C@@H]1O
product: C[C@]1(Br)C[C@H]1/C=C/O
barrier: 289 ± 9 kJ/mol
reaction energy: 99 ± 2 kJ/mol

reactant: C[C@]1(Br)CC=C[C@@H]1O
product: C[C@]1(Br)CC[C@@H]2O[C@@H]21
barrier: 294 ± 2 kJ/mol
reaction energy: 28 ± 2 kJ/mol

reactant: C[C@]1(Br)CC=C[C@@H]1O
product: CC(Br)C/C=C\C=O
barrier: 374 ± 2 kJ/mol
reaction energy: 29 ± 2 kJ/mol

---

reactant: C=C(SCC)C(C)(C)Br
product: CCSC(CBr)=C(C)C
barrier: 174 ± 9 kJ/mol
reaction energy: -2 ± 3 kJ/mol

reactant: C=C(SCC)C(C)(C)Br
product: C=C.CC(=S)C(C)(C)Br
barrier: 183 ± 3 kJ/mol
reaction energy: 88 ± 3 kJ/mol

reactant: C=C(SCC)C(C)(C)Br
product: Br.C=C(C)C(=C)SCC
barrier: 190 ± 3 kJ/mol
reaction energy: 78 ± 3 kJ/mol

reactant: C=C(SCC)C(C)(C)Br
product: C#CC(C)(C)Br.CCS
barrier: 329 ± 3 kJ/mol
reaction energy: 156 ± 3 kJ/mol

---

reactant: CN/C=C(\CN=O)SN
product: C/N=C/C1(SN)CN1O
barrier: 79 ± 3 kJ/mol
reaction energy: 34 ± 3 kJ/mol

reactant: CN/C=C(\CN=O)SN
product: CN/C=C(\C=[NH+]/[O-])SN
barrier: 161 ± 3 kJ/mol
reaction energy: -62 ± 3 kJ/mol

---

reactant: CC1OC=C1O.OC/C=N/O
product: C[C@H]1O[C@H]([C@@H](CO)NO)C1=O
barrier: 65 ± 3 kJ/mol
reaction energy: -144 ± 3 kJ/mol